Calculated barriers (gas phase, electronic energies; machine-learned potential)

reactant: O=C[C@]1(F)C[C@]12CO2
product: O=C1COC=C(F)C1
barrier: 1.40 ± 0.02 eV

reactant: O=C[C@]1(F)C[C@]12CO2
product: O=CC1(F)CC(=O)C1
barrier: 1.75 ± 0.09 eV

reactant: O=C[C@]1(F)C[C@]12CO2
product: O/C=C(F)\C=C1/CO1
barrier: 2.16 ± 0.02 eV

reactant: O=C[C@]1(F)C[C@]12CO2
product: O=CC1(F)C=C1CO
barrier: 3.20 ± 0.02 eV

reactant: O=C[C@]1(F)C[C@]12CO2
product: F.O=CC1=CC12CO2
barrier: 3.36 ± 0.02 eV